Computed reactions, easiest found (electronic energies, gas phase; products apart; ±0.02 eV)

reaction, barrier, reaction energy (eV)
CN(CCl)C(=O)O -> C=[N+](C)C([O-])(O)Cl | 1.85 | 1.74
CN(CCl)C(=O)O -> CNCCl.O=C=O | 1.95 | 0.06
CN(CCl)C(=O)O -> CO/C(O)=N/CCl | 3.47 | 1.06
CN(CCl)C(=O)O -> C/N=C(\O)OCCl | 3.67 | 1.15
CN(CCl)C(=O)O -> CN1C(Cl)C1(O)O | 3.71 | 2.00
CN(CCl)C(=O)O -> OC1(O)CN1CCl | 3.85 | 1.98
CN(CCl)C(=O)O -> CN1C(=O)C1Cl.O | 3.96 | 2.52
CN(CCl)C(=O)O -> C=NC(=O)O.CCl | 4.05 | 1.25
CN(CCl)C(=O)O -> C/N=C\Cl.O=CO | 4.49 | 1.29